Computed reactions, easiest found (gas phase, electronic energies; relative to separate molecules; products apart, ions in contact; closed-shell steps only)

reactant: NC(O)(Cl)CCS
product: Cl.NC(=O)CCS
reaction energy: -5.7 ± 0.5 kcal/mol
barrier: 8.6 ± 0.5 kcal/mol

reactant: NC(O)(Cl)CCS
product: Cl.N=C(O)CCS
reaction energy: +6.5 ± 0.5 kcal/mol
barrier: 16.7 ± 0.5 kcal/mol

reactant: NC(O)(Cl)CCS
product: Cl.N/C(O)=C\CS
reaction energy: +17.1 ± 0.5 kcal/mol
barrier: 20.1 ± 0.5 kcal/mol

reactant: NC(O)(Cl)CCS
product: N.O=C(Cl)CCS
reaction energy: +5.5 ± 0.5 kcal/mol
barrier: 34.9 ± 0.5 kcal/mol

reactant: NC(O)(Cl)CCS
product: N=C(Cl)CCS.O
reaction energy: +12.2 ± 0.5 kcal/mol
barrier: 60.2 ± 0.5 kcal/mol


reactant: CNCN1CC(F)CO1
product: CN/C=N/CC(F)CO
reaction energy: -41.5 ± 0.6 kcal/mol
barrier: 55.3 ± 2.1 kcal/mol

reactant: CNCN1CC(F)CO1
product: CN/C=N\CC(F)CO
reaction energy: -38.2 ± 0.7 kcal/mol
barrier: 59.8 ± 0.6 kcal/mol

reactant: CNCN1CC(F)CO1
product: C=NC.FC1CNOC1
reaction energy: +17.4 ± 0.6 kcal/mol
barrier: 62.8 ± 0.6 kcal/mol

reactant: CNCN1CC(F)CO1
product: CNC[NH+]1CC(F)[CH-]O1
reaction energy: +63.7 ± 0.6 kcal/mol
barrier: 69.0 ± 0.7 kcal/mol

reactant: CNCN1CC(F)CO1
product: CNCN1CC=CO1.F
reaction energy: +9.3 ± 0.6 kcal/mol
barrier: 70.3 ± 0.6 kcal/mol

reactant: CNCN1CC(F)CO1
product: C=O.CNCN/C=C/F
reaction energy: +0.2 ± 0.6 kcal/mol
barrier: 71.7 ± 0.6 kcal/mol


reactant: CO[P+](OC)(OCC(C)(C)C)O[N+](=O)[O-]
product: CO[P+](O)(OC)OCC(C)(C)C[N+](=O)[O-]
reaction energy: -48.9 ± 1.1 kcal/mol
barrier: 32.5 ± 1.1 kcal/mol

reactant: CO[P+](OC)(OCC(C)(C)C)O[N+](=O)[O-]
product: CC(C)(C)C=O.CO[PH](=O)OC.O=[N+]=O
reaction energy: +35.5 ± 1.1 kcal/mol
barrier: 81.1 ± 1.1 kcal/mol


reactant: CNC(C)(C#N)OC
product: C/N=C(/C)C#N.CO
reaction energy: +11.5 ± 0.6 kcal/mol
barrier: 54.9 ± 0.6 kcal/mol

reactant: CNC(C)(C#N)OC
product: C=O.CNC(C)=C=N
reaction energy: +40.5 ± 0.6 kcal/mol
barrier: 56.3 ± 0.6 kcal/mol

reactant: CNC(C)(C#N)OC
product: C=N.COC(C)=C=N
reaction energy: +48.8 ± 0.6 kcal/mol
barrier: 65.4 ± 0.6 kcal/mol

reactant: CNC(C)(C#N)OC
product: C=C(C#N)OC.CN
reaction energy: +21.2 ± 0.6 kcal/mol
barrier: 74.9 ± 0.6 kcal/mol

reactant: CNC(C)(C#N)OC
product: C.C/N=C(\C#N)OC
reaction energy: +8.6 ± 0.6 kcal/mol
barrier: 103.2 ± 0.6 kcal/mol


reactant: C=C(CBr)OC(=O)CC
product: C=C1COC(Br)(CC)O1
reaction energy: +9.4 ± 0.6 kcal/mol
barrier: 49.1 ± 0.7 kcal/mol

reactant: C=C(CBr)OC(=O)CC
product: C#CCBr.CCC(=O)O
reaction energy: +29.3 ± 0.6 kcal/mol
barrier: 59.3 ± 0.6 kcal/mol

reactant: C=C(CBr)OC(=O)CC
product: C=C=CBr.CCC(=O)O
reaction energy: +28.9 ± 0.6 kcal/mol
barrier: 60.5 ± 0.6 kcal/mol

reactant: C=C(CBr)OC(=O)CC
product: C=C(O)CBr.CC=C=O
reaction energy: +35.6 ± 0.6 kcal/mol
barrier: 65.8 ± 0.6 kcal/mol

reactant: C=C(CBr)OC(=O)CC
product: CCC1OC/C(=C\Br)O1
reaction energy: +16.8 ± 0.6 kcal/mol
barrier: 89.7 ± 2.1 kcal/mol

reactant: C=C(CBr)OC(=O)CC
product: CCC1OC/C(=C/Br)O1
reaction energy: +17.0 ± 0.6 kcal/mol
barrier: 92.3 ± 2.1 kcal/mol


reactant: CCC#CC1(O)NS1
product: CCC#C/C(O)=[NH+]/[S-]
reaction energy: -18.3 ± 0.6 kcal/mol
barrier: 16.0 ± 0.6 kcal/mol

reactant: CCC#CC1(O)NS1
product: CCC#C/C(O)=[NH+]\[S-]
reaction energy: -6.1 ± 0.6 kcal/mol
barrier: 16.8 ± 0.6 kcal/mol

reactant: CCC#CC1(O)NS1
product: CCC#C[C-](O)[S+]=N
reaction energy: +2.1 ± 0.6 kcal/mol
barrier: 38.0 ± 0.6 kcal/mol


reactant: C#C/C=C1/CN1
product: C=C1C=C=CN1
reaction energy: -2.4 ± 2.0 kcal/mol
barrier: 51.9 ± 0.5 kcal/mol

reactant: C#C/C=C1/CN1
product: C#CC=C=NC
reaction energy: -13.0 ± 0.4 kcal/mol
barrier: 52.8 ± 0.4 kcal/mol

reactant: C#C/C=C1/CN1
product: C#C[C@H]1[C@H]2CN12
reaction energy: +9.3 ± 0.4 kcal/mol
barrier: 66.0 ± 0.5 kcal/mol


reactant: CNC(=O)SN.C[C@H]1[C@H](F)N1C
product: CN[C@](O)(CN1[C@@H](C)[C@@H]1F)SN
reaction energy: +5.9 ± 0.8 kcal/mol
barrier: 73.2 ± 0.8 kcal/mol